Calculated reactions, lowest barriers found (gas phase, no zero-point energy; relative to the pair in contact; products in contact; machine-learned potential, ±0.9 kcal/mol)

reaction, barrier, reaction energy (kcal/mol)
C[O-].N#Cc1ccc(C2CN2)cc1>>CO.N#Cc1ccc([C-]2CN2)cc1  10.1  +6.5